Calculated reaction energies (electronic energies, gas phase; relative to separate molecules; machine-learned potential)

Start: C=[O+][O-].c1ccncc1

| product | reaction energy (kJ/mol) |
|---|---|
| C1=CC2OOCN2C=C1 | -129 ± 3 |
| C1=C[C@@H]2OOC[C@@H]2C=N1 | -134 ± 3 |
| C1=C[C@@H]2OOC[C@@H]2N=C1 | -142 ± 3 |
| C1=C[C@@H]2COO[C@@H]2N=C1 | -142 ± 3 |
| OOCc1ccncc1 | -221 ± 3 |

* * *

Start: O=CO.c1ccc(-c2cccs2)nc1

| product | reaction energy (kJ/mol) |
|---|---|
| O=COC1CC=C(c2ccccn2)S1 | +25 ± 4 |
| O=COC1C=C(c2cccs2)N=CC1 | +72 ± 4 |
| O=COC1(c2cccs2)CC=CC=N1 | +98 ± 4 |
| O[C@@H]1O[C@@H]2C=CC=NC2=C2SC=C[C@@H]21 | +162 ± 4 |

* * *

Start: O=CO.c1ccc(-c2ccco2)nc1

| product | reaction energy (kJ/mol) |
|---|---|
| O=COC1C=C(c2ccccn2)OC1 | +8 ± 4 |
| O[C@@H]1O[C@H]2C=CC=NC2=C2OC=C[C@H]21 | +164 ± 4 |

* * *

Start: Clc1ccccn1.O=CO

| product | reaction energy (kJ/mol) |
|---|---|
| O=COC1C=CC=C(Cl)N1 | +42 ± 3 |
| O[C@@H]1O[C@@H]2C=C[C@H]1C(Cl)=N2 | +114 ± 3 |
| O[C@@H]1O[C@@]2(Cl)C=C[C@@H]1C=N2 | +129 ± 3 |
| O[C@@H]1O[C@H]2C=C[C@@H]1N=C2Cl | +125 ± 3 |
| O=COC1C=C(Cl)N=CC1 | +77 ± 3 |
| O[C@@H]1O[C@H]2C=C[C@]1(Cl)N=C2 | +142 ± 3 |
| O=C(O)C1C=CCC(Cl)=N1 | +15 ± 3 |
| O=C(O)[C@@H]1C=C[C@@H](Cl)N=C1 | +35 ± 3 |

* * *

Start: C#[N+][O-].FC(F)(F)c1ccccn1

| product | reaction energy (kJ/mol) |
|---|---|
| FC(F)(F)C12C=CC=CN1C=NO2 | -63 ± 4 |
| FC(F)(F)C1=NC=C[C@@H]2ON=C[C@H]12 | -47 ± 4 |
| O=[N+]=CC1C=C[N-]C(C(F)(F)F)=C1 | +108 ± 9 |
| [O-][N+]#CC1(C(F)(F)F)C=CCC=N1 | +46 ± 4 |
| [O-][N+]#CC1C=CCN=C1C(F)(F)F | +48 ± 4 |

* * *

Start: C#[N+][O-].C=CCc1ccccn1

| product | reaction energy (kJ/mol) |
|---|---|
| C1=NOC(Cc2ccccn2)C1 | -206 ± 4 |

* * *

Start: C#[N+][O-].FC(F)(F)Oc1ccccn1

| product | reaction energy (kJ/mol) |
|---|---|
| FC(F)(F)OC1=NC=C[C@@H]2ON=C[C@H]12 | -63 ± 4 |
| FC(F)(F)OC1=N[C@@H]2C=NO[C@@H]2C=C1 | -66 ± 4 |
| FC(F)(F)OC1=CC=CC2ON=CN12 | -34 ± 4 |
| [O-][N+]1=C[C@@H]2C=C[C@@]1(OC(F)(F)F)N=C2 | +42 ± 4 |

* * *

Start: Brc1ccccn1.C#[N+][O-]

| product | reaction energy (kJ/mol) |
|---|---|
| BrC1=CC=CC2ON=CN12 | -47 ± 3 |
| BrC1=NC=C[C@@H]2ON=C[C@H]12 | -60 ± 3 |
| BrC1=N[C@@H]2C=NO[C@@H]2C=C1 | -62 ± 3 |
| [O-][N+]1=C[C@@H]2C=C[C@H]1N=C2Br | +15 ± 3 |
| [O-][N+]1=C[C@@]2(Br)C=C[C@@H]1C=N2 | +33 ± 3 |
| Br/C=N\Oc1ccccn1 | -121 ± 3 |
| [O-][N+]#C[C@@H]1C=C[C@@H](Br)N=C1 | +41 ± 3 |